Calculated reactions, lowest barriers found (gas phase, no zero-point energy; products apart; closed-shell steps only; ±0.6 kcal/mol)

reaction, reaction energy, barrier (kcal/mol)
C=C(/C=N\OC)CC(=O)Cl -> C=C(/C=N\OC)/C=C(/O)Cl | +21 | 76
C=C(/C=N\OC)CC(=O)Cl -> CO/N=C\C1=CC(Cl)OC1 | +7 | 83
CC1=CNC1 -> C=C(C)C=N | -22 | 30
CC1=CNC1 -> CC1C=[NH+][CH-]1 | +34 | 56
CC1=CNC1 -> CC1=CN=C1.[H][H] | +61 | 87
CC1=CNC1 -> C=C1C=NC1.[H][H] | +30 | 90
CN(CC=O)[N+](=O)[O-] -> C/N=C/C=O.O=NO | +1 | 48
CN(CC=O)[N+](=O)[O-] -> C/N=C\C=O.O=NO | +7 | 52
CN(CC=O)[N+](=O)[O-] -> C=NCC=O.O=NO | +5 | 53
CN(CC=O)[N+](=O)[O-] -> C=NC.O=CON=O | +2 | 56
CN(CC=O)[N+](=O)[O-] -> CN1CC(=O)ON1O | -9 | 60
CN(CC=O)[N+](=O)[O-] -> CO/[N+]([O-])=N/CC=O | +14 | 70
CC(C)C1C[S+]1[B-](F)(F)F -> CC(C)C(F)CSB(F)F | +16 | 43
CC(C)C1C[S+]1[B-](F)(F)F -> CC(C)C(CF)SB(F)F | +19 | 51
CC(C)C1C[S+]1[B-](F)(F)F -> CC(C)CC=S.FB(F)F | +11 | 52
CC(C)C1C[S+]1[B-](F)(F)F -> C=C(S)C(C)C.FB(F)F | +11 | 60